Calculated relative energies of isomers, kJ/mol (gas phase, electronic energies; best shapes found; ±2 kJ/mol)

isomer,energy
C=C(CN)C(N)F,0
CC(N)/C=C(/N)F,2
N[C@@H]1C[C@@H]1[C@@H](N)F,23
N[C@@H]1C[C@@H](N)C1F,37
N[C@@H]1C[C-]1[C@@H]([NH3+])F,337